Calculated relative energies of isomers, kJ/mol (electronic energies, gas phase; best shapes found; from a machine-learned potential)

CC[C@]1(C)S[C@]1(C)N ≈ CC[C@]1(C)S[C@@]1(C)N < C=C(CC)C(C)(N)S < C=C(CC)C(C)([NH3+])[S-]
0, 0, 36 ± 2, 121 ± 2

N=C1CCC(O)(OC(F)(F)F)N1 < N=C1CCC(N)(OC(F)(F)F)O1 < N#CCCC(N)(O)OC(F)(F)F
0, 15 ± 4, 17 ± 4

O=C=CCN=C=CN=S < C#CO/C(=C\N=S)N=C < C#COC(=C=NS)N=C
0, 150 ± 9, 162 ± 9

CC1(C)CCC/C1=C\N < C=CC(C)(C)/C(C)=C/N < C[C@H]1C(C)(C)[C@@]1(C)C=N < CC1(C)C=CC1(C)CN
0, 75 ± 3, 85 ± 3, 122 ± 3

Cc1c(O)sc(Cl)c1C < CC(=C=S)/C(C)=C(\O)Cl < CC(=C=S)/C(C)=C(/O)Cl < CC1=C(C)[C@]2(Cl)S[C@]12O < CC1=C(C)C(O)(Cl)S[C]1 < C/C=C(\C)[C]SC(=O)Cl
0, 130 ± 3, 133 ± 3, 197 ± 3, 214 ± 3, 249 ± 3

C/C=N/CN1CNCN1C < C/C=N/CN(C)N(C)C=N < C=CNCN1CNCN1C
0, 6 ± 3, 17 ± 3